Computed activation energies (gas phase, electronic energies; closed-shell steps only; machine-learned potential, ±0.5 kcal/mol)

Reactant: C=C(N)C(Cl)CC
Product: C=C(N)/C=C/C.Cl
Barrier: 48.4 kcal/mol

Reactant: C=C(N)C(Cl)CC
Product: CC[C@@H]1C[C@]1(N)Cl
Barrier: 57.3 kcal/mol

Reactant: C=C(N)C(Cl)CC
Product: CCC(Cl)C(C)=N
Barrier: 64.5 kcal/mol

Reactant: C=C(N)C(Cl)CC
Product: C=C([NH3+])[C-](Cl)CC
Barrier: 73.3 kcal/mol

Reactant: C=C(N)C(Cl)CC
Product: [CH-]=C([NH3+])C(Cl)CC
Barrier: 73.8 kcal/mol

Reactant: C=C(N)C(Cl)CC
Product: C=C=N.CCCCl
Barrier: 113.2 kcal/mol

* * *

Reactant: CCC1(N)ON=C(N)O1
Product: CCC(N)=O.[NH2+]=C=N[O-]
Barrier: 43.4 kcal/mol

Reactant: CCC1(N)ON=C(N)O1
Product: CCC(=N)O/N=C(/N)O
Barrier: 47.0 kcal/mol

Reactant: CCC1(N)ON=C(N)O1
Product: CCC1(N)ONC(=N)O1
Barrier: 59.0 kcal/mol

Reactant: CCC1(N)ON=C(N)O1
Product: CCC(=N)OC(N)N=O
Barrier: 62.5 kcal/mol

Reactant: CCC1(N)ON=C(N)O1
Product: CCC(=[NH2+])O[N-]C(=N)O
Barrier: 71.9 kcal/mol